Isomers by computed energy, kcal/mol (gas phase, electronic energies; best shapes found; ±0.6 kcal/mol)

| isomer | energy |
|---|---|
| C=C1C(=O)N(C)/C1=C\C | 0.0 |
| C#CC(=O)N(C)/C=C\C | 20.9 |
| CC1CC2=C1N(C)C2=O | 55.4 |

---

| isomer | energy |
|---|---|
| C=C([SiH2]C)/C(Cl)=C\CO | 0.0 |
| C[SiH2]OCC1C(C)=C1Cl | 4.7 |
| C[SiH2]/C(C)=C(\Cl)C1CO1 | 10.0 |

---

| isomer | energy |
|---|---|
| N=CC(=O)F | 0.0 |
| [NH2+]=C=C([O-])F | 30.4 |
| OC1(F)C=N1 | 38.0 |
| N=C=C(O)F | 41.2 |

---

| isomer | energy |
|---|---|
| CC(=O)[C@]1(C)O[C@@H]1C | 0.0 |
| C=C1O[C@H](C)[C@]1(C)O | 7.9 |
| C=C[C@]1(O)C[C@@]1(C)O | 14.4 |
| C[C@H]1O[C@]12C[C@@]2(C)O | 32.0 |
| C[C@@H](O)C1=C[C@@]1(C)O | 33.8 |

---

| isomer | energy |
|---|---|
| NC1=C(C=O)N=CC1 | 0.0 |
| N=C1CCN=C1C=O | 8.5 |
| N=C1CC=N/C1=C\O | 9.2 |
| N#CCC/N=C/C=O | 13.4 |
| CC/N=C(\C#N)C=O | 15.9 |
| C/C=N\C(=C=N)C=O | 35.2 |

---

| isomer | energy |
|---|---|
| N[C@]12C=NC[C@H]1OCN2 | 0.0 |
| NCOC1C=C(N)C=N1 | 6.2 |
| NCOC1=C(N)C=NC1 | 7.0 |
| NCOC1=CN=CC1N | 13.6 |
| NCOC1C=NC=C1N | 14.9 |